Calculated start, saddle point and product (gas phase, no zero-point energy; from a machine-learned potential, ±0.7 kcal/mol)

C=CNC1C=CC=C1 → C=CNC1=CC=CC1 ([1,5] hydrogen shift)

17
reactant, positions in Å
C 0.7 2.6 -1.5
C 0.9 1.8 -0.5
N -0.1 1.1 0.2
C 0.2 -0.3 0.6
C -0.8 -0.8 1.6
C -1.2 -2.1 1.2
C -0.5 -2.3 -0.1
C 0.3 -1.3 -0.5
H -0.3 2.8 -1.9
H 1.5 3.2 -2.0
H 1.9 1.6 -0.2
H -1.0 1.2 -0.2
H 1.2 -0.2 1.1
H -1.1 -0.3 2.5
H -1.9 -2.7 1.7
H -0.7 -3.3 -0.7
H 0.9 -1.2 -1.4

17
transition state, 26 kcal/mol above the reactant
C 0.8 2.8 -1.4
C 0.9 1.7 -0.7
N -0.1 1.2 0.1
C -0.2 -0.2 0.3
C -0.9 -0.8 1.5
C -1.0 -2.2 1.2
C -0.3 -2.5 -0.0
C 0.1 -1.3 -0.6
H -0.1 3.3 -1.5
H 1.7 3.2 -1.9
H 1.8 1.2 -0.5
H -1.0 1.6 -0.1
H 0.4 -0.5 1.4
H -1.3 -0.3 2.3
H -1.4 -2.9 1.9
H -0.2 -3.4 -0.5
H 0.7 -1.2 -1.5

17
product, -8 kcal/mol relative to the reactant
C 0.7 2.9 -1.4
C 0.7 1.6 -1.1
N 0.0 1.1 -0.0
C -0.1 -0.3 0.2
C -0.8 -0.8 1.4
C -0.7 -2.2 1.3
C -0.0 -2.5 0.2
C 0.4 -1.3 -0.5
H 0.2 3.7 -0.9
H 1.3 3.3 -2.2
H 1.3 0.9 -1.7
H -0.5 1.7 0.6
H -0.4 -0.4 2.3
H -1.9 -0.4 1.4
H -1.2 -2.9 2.0
H 0.2 -3.5 -0.2
H 0.9 -1.3 -1.4

Bond lengths, start to saddle to product (Å; atoms in order): C4–H13 1.10, 1.28, 2.15; C5–H13 2.12, 1.34, 1.09


CONC1=C=C(Cl)NCC1 → CO/N=C1/C=C(Cl)NCC1 ([1,3] hydrogen shift)

19
reactant, positions in Å
C 2.8 -1.3 -0.7
O 1.4 -1.3 -0.8
N 0.9 -0.1 -1.4
C -0.1 0.5 -0.6
C -1.1 1.1 -1.2
C -2.2 1.4 -0.4
Cl -3.3 2.7 -0.8
N -2.4 0.8 0.7
C -1.4 -0.0 1.3
C -0.0 0.5 0.9
H 3.2 -1.2 -1.7
H 3.1 -2.2 -0.2
H 3.1 -0.5 -0.0
H 0.6 -0.3 -2.3
H -3.4 0.7 1.1
H -1.5 -1.1 0.9
H -1.5 -0.0 2.4
H 0.7 -0.2 1.3
H 0.1 1.5 1.3

19
transition state, 23 kcal/mol above the reactant
C 3.2 -0.7 -1.2
O 1.9 -1.1 -0.6
N 1.0 -0.1 -1.0
C -0.0 0.2 -0.2
C -0.9 0.9 -1.0
C -2.1 1.3 -0.4
Cl -3.3 2.2 -1.2
N -2.4 1.0 0.9
C -1.7 -0.2 1.4
C -0.2 -0.1 1.2
H 3.1 -0.6 -2.3
H 3.9 -1.5 -1.0
H 3.5 0.3 -0.8
H 0.3 0.4 -1.9
H -3.4 1.0 1.1
H -2.1 -1.1 1.0
H -2.0 -0.3 2.5
H 0.3 -1.0 1.6
H 0.2 0.7 1.8

19
product, -52 kcal/mol relative to the reactant
C 3.3 -0.8 -0.9
O 2.1 -0.6 -0.1
N 1.2 0.1 -0.9
C 0.1 0.3 -0.4
C -0.9 1.0 -1.1
C -2.1 1.3 -0.5
Cl -3.3 2.3 -1.2
N -2.4 0.9 0.8
C -1.7 -0.4 1.2
C -0.2 -0.2 1.0
H 3.1 -1.4 -1.8
H 4.0 -1.4 -0.2
H 3.7 0.1 -1.1
H -0.7 1.4 -2.0
H -3.4 0.9 1.0
H -2.1 -1.2 0.6
H -2.0 -0.6 2.2
H 0.3 -1.1 1.2
H 0.1 0.5 1.7

Changing bonds at start, saddle and product (Å; atoms numbered as listed): N3–H14 1.02, 1.24, 2.58; C5–H14 2.48, 1.61, 1.08


C=C=C(F)[C@]1(Cl)CC[C@H]1C → C#C/C(F)=C1/CCC1C.Cl (loss of hydrogen chloride)

20
reactant, positions in Å
C -1.2 -0.6 3.0
C -0.6 0.2 2.2
C -0.1 1.1 1.4
F -0.0 2.4 1.6
C 0.6 0.7 0.1
Cl 2.3 1.1 0.2
C -0.1 1.4 -1.1
C -0.9 0.0 -1.3
C 0.2 -0.7 -0.5
C 1.3 -1.3 -1.3
H -0.7 -1.1 3.8
H -2.3 -0.8 2.9
H -0.7 2.3 -0.9
H 0.5 1.5 -2.0
H -1.0 -0.4 -2.3
H -1.9 0.0 -0.8
H -0.1 -1.4 0.3
H 0.9 -2.2 -1.8
H 1.6 -0.7 -2.1
H 2.1 -1.6 -0.8

20
transition state, 50 kcal/mol above the reactant
C 0.3 -0.6 2.9
C -0.5 0.2 2.4
C -0.7 1.1 1.4
F -0.9 2.4 1.6
C -0.3 0.7 0.1
Cl 2.4 0.4 0.9
C -0.1 1.5 -1.1
C -0.9 0.3 -1.8
C -0.6 -0.6 -0.6
C 0.5 -1.6 -0.9
H 1.4 -0.4 2.3
H 0.3 -1.4 3.6
H -0.5 2.5 -1.1
H 0.9 1.5 -1.4
H -0.5 -0.0 -2.8
H -2.0 0.6 -1.9
H -1.4 -1.1 -0.2
H 0.2 -2.3 -1.6
H 1.4 -1.0 -1.3
H 0.9 -2.0 0.0

20
product, +14 kcal/mol relative to the reactant
C 0.0 -0.7 3.2
C -0.1 0.1 2.3
C -0.2 1.1 1.3
F -0.1 2.3 1.7
C -0.5 0.8 0.0
Cl 3.4 -0.6 1.7
C -0.7 1.6 -1.2
C -1.2 0.3 -1.9
C -0.7 -0.5 -0.7
C 0.5 -1.4 -0.9
H 2.2 -0.5 2.1
H 0.1 -1.5 4.0
H -1.4 2.4 -1.1
H 0.2 2.0 -1.6
H -0.7 0.1 -2.9
H -2.2 0.3 -2.1
H -1.5 -1.1 -0.3
H 0.3 -2.2 -1.6
H 1.3 -0.8 -1.4
H 0.9 -1.8 -0.0

Bond lengths, start to saddle to product (Å; atoms in order): C1–H11 1.08, 1.19, 2.43; C5–Cl6 1.79, 2.85, 4.43; Cl6–H11 5.19, 1.90, 1.28